Lowest calculated barriers found (gas phase, electronic energies; reactants and products apart; closed-shell steps only; machine-learned potential)

{"reactant": "CNNC=N.N=C/C=C\\F", "reactions_kcal_mol": [{"product": "C[N-]N/C=[NH+]\\C=C/C=N.F", "reaction_energy": 15, "barrier": 30, "error": 1}, {"product": "CN/N=C\\NC(C=N)CF", "reaction_energy": -15, "barrier": 43, "error": 1, "type": "addition"}]}

{"reactant": "C/C=C(\\C=C=N)C(O)CC", "reactions_kcal_mol": [{"product": "CC/C(=C\\C#N)C(O)CC", "reaction_energy": -24, "barrier": 47, "error": 1, "type": "[1,5] hydrogen shift"}, {"product": "C/C=C(C=C=N)/C=C/C.O", "reaction_energy": 11, "barrier": 71, "error": 1, "type": "loss of water"}]}

{"reactant": "C=CCNNC.CC#CCCF", "reactions_kcal_mol": [{"product": "C=C=C(CCF)CCCNNC", "reaction_energy": -21, "barrier": 37, "error": 1, "type": "addition"}]}

{"reactant": "CCCC#C[SiH](C)CC", "reactions_kcal_mol": [{"product": "C=C.C=C=C[SiH](C)CC", "reaction_energy": 34, "barrier": 63, "error": 1, "type": "loss of ethylene"}, {"product": "CCCC1=C[Si]1(C)CC", "reaction_energy": 10, "barrier": 78, "error": 2}, {"product": "CC[SiH](C)C1=CCCC1", "reaction_energy": -19, "barrier": 83, "error": 1}, {"product": "CCC/C=C1/C[SiH]1CC", "reaction_energy": 24, "barrier": 90, "error": 2}, {"product": "C.C/C=[SiH]/C#CCCC", "reaction_energy": 51, "barrier": 99, "error": 1, "type": "loss of methane"}, {"product": "CC[SiH](C)C=C1CCC1", "reaction_energy": 3, "barrier": 102, "error": 1}, {"product": "C#CCCC[SiH](C)CC", "reaction_energy": 13, "barrier": 106, "error": 1}, {"product": "CC[Si@@H](C)/C=C1\\C[C@H]1C", "reaction_energy": 14, "barrier": 107, "error": 1}]}